[1,2] hydrogen shift: 6 computed examples (gas phase, electronic energies; closed-shell steps only; from a machine-learned potential, ±0.6 kcal/mol)

barrier, reaction energy in kcal/mol
[O-]CC(Cl)c1ccccc1 → O[CH-]C(Cl)c1ccccc1: 61, +34
CC/C(=N/S)C(C)(F)SC → CC/C(=[NH+]/[S-])C(C)(F)SC: 50, +8
CC1=C(C(C)Br)[SiH2]NC1 → CC1=C(C(C)Br)[SiH-][NH2+]C1: 72, +34
NBC1=C[SiH2]C(Br)N=C1 → NBC1=C[SiH2]C(Br)=[NH+][CH-]1: 59, +9
NC(Cl)C[O-] → NC(Cl)[CH-]O: 61, +38
CC(Cl)C[O-] → CC(Cl)[CH-]O: 60, +37